Calculated reactions, lowest barriers found (gas phase, electronic energies; relative to separate molecules; products apart, ions in contact; closed-shell steps only; machine-learned potential)

CC(O)(S)/C=C/C(=O)CO

| product | barrier (kJ/mol) | reaction energy (kJ/mol) | kind |
|---|---|---|---|
| C[C@]1(O)S[C@H]1/C=C(\O)CO | 154 ± 3 | +20 ± 3 |  |
| CC(=S)/C=C/C(=O)CO.O | 179 ± 3 | +40 ± 3 | loss of water |
| CC(=O)/C=C/C(=O)CO.S | 189 ± 3 | +38 ± 3 | loss of hydrogen sulfide |
| OC/C(O)=C/[C@H]1C[C@]1(O)S | 267 ± 3 | +93 ± 3 |  |


C=C1CSCC1C(=N)N

| product | barrier (kJ/mol) | reaction energy (kJ/mol) | kind |
|---|---|---|---|
| CC1=CCSC1.N=C=N | 247 ± 3 | +78 ± 3 |  |
| C=C1CSCC1=C(N)N | 252 ± 3 | +22 ± 3 | [1,3] hydrogen shift |
| C#CCSCC=C(N)N | 296 ± 3 | +161 ± 3 |  |
| C=C(C)C(C=S)C(=N)N | 305 ± 9 | +68 ± 3 |  |
| C[C@]12CSC[C@H]1C(N)=N2 | 358 ± 3 | +8 ± 3 |  |
| C=C1CCSC1.N=C=N | 403 ± 3 | +95 ± 3 |  |


CC(Br)(C=O)N1CCC1

| product | barrier (kJ/mol) | reaction energy (kJ/mol) | kind |
|---|---|---|---|
| Br.C=C(C=O)N1CCC1 | 102 ± 3 | +90 ± 3 | loss of hydrogen bromide |
| C/C(C=O)=N\CCCBr | 236 ± 3 | -40 ± 3 |  |
| CC1(C=O)CCCN1Br | 291 ± 3 | +12 ± 3 |  |
| C=C.C=NC(C)(Br)C=O | 307 ± 9 | +89 ± 3 | retro-[2+2] cycloaddition |


C=CO[C@H](NN)[C@@H](C)O

| product | barrier (kJ/mol) | reaction energy (kJ/mol) | kind |
|---|---|---|---|
| CC(O)/C=N/N.CC=O | 142 ± 3 | -5 ± 3 | loss of acetaldehyde |
| C=CO.CC(O)/C=N\N | 200 ± 3 | +40 ± 3 |  |
| C[C@@H](O)[C@H]1NN[C@@H](C)O1 | 255 ± 3 | -87 ± 3 |  |
| C=COCNN.CC=O | 401 ± 3 | +69 ± 3 | loss of acetaldehyde |


CCCOC1C(=O)NN=C1C

| product | barrier (kJ/mol) | reaction energy (kJ/mol) | kind |
|---|---|---|---|
| CCCOC1=C([O-])[NH+]=NC1C | 192 ± 3 | +144 ± 9 | [1,2] hydrogen shift |
| CCCOC1=C(C)N=[NH+]C1[O-] | 214 ± 3 | +208 ± 3 | [1,2] hydrogen shift |
| CCC=O.Cc1cc(=O)[nH][nH]1 | 230 ± 3 | +21 ± 3 |  |
| CCCOC1C(C)=NN=C1O | 242 ± 3 | +66 ± 3 | [1,3] hydrogen shift |
| C=C1NNC(=O)C1OCCC | 334 ± 3 | +73 ± 3 | [1,3] hydrogen shift |


C/C=C1/CSCCN1O

| product | barrier (kJ/mol) | reaction energy (kJ/mol) | kind |
|---|---|---|---|
| C=CC1=NCCSC1.O | 180 ± 9 | -110 ± 3 | loss of water |
| C=CSC/C(CC)=N/O | 245 ± 3 | -3 ± 3 |  |
| C=CC(=C)N(O)CCS | 299 ± 9 | +67 ± 3 |  |


C=C(C#N)[C@](C)(C#N)[C@@H]1CN1

| product | barrier (kJ/mol) | reaction energy (kJ/mol) | kind |
|---|---|---|---|
| C/C(C#N)=C(\C)C#N.C1=NC1 | 221 ± 3 | +123 ± 3 |  |
| C1=NC1.C=C(C#N)C(C)=C=N | 258 ± 3 | +221 ± 3 |  |
| C=C(C#N)C(C)(C#N)/C=N/C | 283 ± 3 | -38 ± 3 |  |
| C=C(C#N)C1CN1.C=C=C=N | 324 ± 3 | +260 ± 3 |  |
| C=C(C#N)[C@]1(C)[C]NN2C[C@H]21 | 338 ± 3 | +211 ± 3 |  |
| C/C(C#N)=C1\CN1.C=C=C=N | 365 ± 3 | +286 ± 3 |  |
| C[C@]1(C#N)[C@H](C#N)CN2C[C@H]21 | 382 ± 3 | -57 ± 3 |  |


C[C@H]1O[C@@H]1C(C)(C)O

| product | barrier (kJ/mol) | reaction energy (kJ/mol) | kind |
|---|---|---|---|
| C[C@@H](O)[C@@H]1OC1(C)C | 239 ± 1 | +6 ± 1 |  |
| C=CC(O)C(C)(C)O | 252 ± 1 | -28 ± 1 |  |
| CCC(=O)C(C)(C)O | 256 ± 8 | -97 ± 1 |  |
| CC(=O)CC(C)(C)O | 256 ± 8 | -103 ± 1 |  |
| C[C@H]1OC(C)(C)[C@H]1O | 288 ± 2 | -4 ± 1 |  |
| C=C(C)[C@H]1O[C@@H]1C.O | 297 ± 1 | +73 ± 1 | loss of water |
| C[C@H]1O[C@@](C)(O)[C@@H]1C | 302 ± 1 | -40 ± 1 |  |
| CC(C)=C1OC1C.O | 344 ± 1 | +98 ± 1 | loss of water |
| C.CC(=O)[C@H]1O[C@@H]1C | 373 ± 2 | +47 ± 1 | loss of methane |


NC1=C=C2CC2C(=O)O1

| product | barrier (kJ/mol) | reaction energy (kJ/mol) | kind |
|---|---|---|---|
| NC(=O)C#CCC=C=O | 55 ± 3 | -165 ± 3 |  |
| NC#CC1=CC1.O=C=O | 111 ± 3 | -47 ± 3 | retro-[4+2] cycloaddition |
| N=C1C=C2CC2C(=O)O1 | 142 ± 3 | -154 ± 3 | [1,3] hydrogen shift |


C=CCC(C)F.Cc1[pH]ncc1Cl

| product | barrier (kJ/mol) | reaction energy (kJ/mol) | kind |
|---|---|---|---|
| Cc1c(Cl)cnp1[C@H](C)C[C@@H](C)F | 149 ± 9 | -127 ± 4 | addition |
| C[C@H](F)/C=C/C[C@]1(C)PN=C[C@H]1Cl | 166 ± 4 | -55 ± 4 | addition |
| C=C1PN=C[C@]1(Cl)[C@H](C)C[C@H](C)F | 174 ± 4 | -61 ± 4 | addition |
| C[C@H](F)C/C=C\N1C=C(Cl)[C@H](C)P1 | 260 ± 4 | -43 ± 4 | addition |


CC[C@]1(C)O[C@H](C)N1N

| product | barrier (kJ/mol) | reaction energy (kJ/mol) | kind |
|---|---|---|---|
| C/C=N/N.CCC(C)=O | 193 ± 3 | -16 ± 3 | retro-[2+2] cycloaddition |
| CC/C(C)=N/N.CC=O | 199 ± 3 | -3 ± 3 | retro-[2+2] cycloaddition |
| CCOC(C)(CC)N=N | 229 ± 9 | -5 ± 3 |  |


C=CN(C)N=S.ON1CC12CO2

| product | barrier (kJ/mol) | reaction energy (kJ/mol) | kind |
|---|---|---|---|
| C/C=[N+](/C)N=S.[O-]N1CC12CO2 | 175 ± 4 | +131 ± 9 | hydrogen transfer between molecules |
| C=CN(C)NSON1CC12CO2 | 198 ± 9 | -10 ± 4 | addition |